Calculated reactions, lowest barriers found (electronic energies, gas phase; relative to separate molecules)

reactant: C=C/C=C\CF.C=CC=C
product: FC/C=C\C1CC=CCC1
barrier: 22.4 ± 0.7 kcal/mol
reaction energy: -40.2 ± 0.7 kcal/mol

reactant: C=C/C=C\CF.C=CC=C
product: C=C[C@H](C)[C@@H](C=C)/C=C/F
barrier: 37.8 ± 0.7 kcal/mol
reaction energy: -18.1 ± 0.7 kcal/mol

reactant: C=C/C=C\CF.C=CC=C
product: C=C=CCC(C)/C=C\CF
barrier: 48.8 ± 0.7 kcal/mol
reaction energy: -7.5 ± 0.7 kcal/mol

reactant: C1=CCC=C1.C=C/C=C/CC#N
product: N#CC/C=C/[C@H]1C[C@H]2C=C[C@@H]1C2
barrier: 16.8 ± 0.9 kcal/mol
reaction energy: -24.7 ± 0.8 kcal/mol

reactant: C1=CCC=C1.C=C/C=C/CC#N
product: N#CC/C=C/[C@H]1C[C@@H]2C=C[C@H]1C2
barrier: 19.8 ± 0.8 kcal/mol
reaction energy: -23.8 ± 0.8 kcal/mol

reactant: Cl[C@H]1OC2=C[C@@H]1CO2
product: O=C1OC[C@@H]2[C@@H](Cl)[C@H]12
barrier: 17.3 ± 2.1 kcal/mol
reaction energy: -98.1 ± 2.1 kcal/mol

reactant: Cl[C@H]1OC2=C[C@@H]1CO2
product: O=C1O[C@H](Cl)[C@H]2C[C@@H]12
barrier: 17.6 ± 2.1 kcal/mol
reaction energy: -103.2 ± 2.1 kcal/mol

reactant: Cl[C@H]1OC2=C[C@@H]1CO2
product: O=C[C@H]1CO[C][C@H]1Cl
barrier: 30.2 ± 2.1 kcal/mol
reaction energy: -42.9 ± 2.1 kcal/mol

reactant: Cl[C@H]1OC2=C[C@@H]1CO2
product: Cl[C@H]1OC2=[O+][CH-][C@H]1C2
barrier: 43.2 ± 2.1 kcal/mol
reaction energy: -13.6 ± 2.1 kcal/mol

reactant: C=C/C=C/C(=C)C.[N-]=[N+]=N
product: C=C/C=C/C1(C)CNN=N1
barrier: 27.8 ± 0.7 kcal/mol
reaction energy: -19.8 ± 0.7 kcal/mol

reactant: C=C/C=C/C(=C)C.[N-]=[N+]=N
product: C=C(C)/C=C/CCN=[N+]=[N-]
barrier: 33.8 ± 0.7 kcal/mol
reaction energy: -14.2 ± 0.7 kcal/mol

reactant: C=C/C=C/C(=C)C.[N-]=[N+]=N
product: C=CCC(N=[N+]=[N-])C(=C)C
barrier: 53.1 ± 0.7 kcal/mol
reaction energy: -10.7 ± 0.7 kcal/mol

reactant: C=C/C=C/c1ccncc1.CS
product: CSC/C=C\Cc1ccncc1
barrier: 34.6 ± 0.8 kcal/mol
reaction energy: -16.0 ± 0.8 kcal/mol

reactant: C=C/C=C/c1ccncc1.CS
product: C=CC(Cc1ccncc1)SC
barrier: 46.1 ± 2.2 kcal/mol
reaction energy: -16.7 ± 0.8 kcal/mol

reactant: C=C/C=C/c1ccncc1.CS
product: C/C=C\C(CS)c1ccncc1
barrier: 49.4 ± 2.2 kcal/mol
reaction energy: -16.6 ± 0.8 kcal/mol

reactant: C/C=C/N(C)C.C=CN(C)C
product: C=CC(CCN(C)C)N(C)C
barrier: 44.8 ± 0.8 kcal/mol
reaction energy: -12.4 ± 0.8 kcal/mol

reactant: C/C=C/N(C)C.C=CN(C)C
product: C/N=C/CC(C(C)C)N(C)C
barrier: 79.7 ± 2.1 kcal/mol
reaction energy: -25.4 ± 0.8 kcal/mol

reactant: C/C=C/N(C)C.C=CN(C)C
product: CN(C)[C@H]1CC[C@@H](N(C)C)C1
barrier: 83.1 ± 0.8 kcal/mol
reaction energy: -30.7 ± 0.8 kcal/mol

reactant: C/C(Cl)=C\SS.C=C1CSC1N
product: C[C@H](Cl)[C@@H](CC1=CS[C@@H]1N)SS
barrier: 37.1 ± 0.9 kcal/mol
reaction energy: -24.6 ± 0.8 kcal/mol

reactant: C/C(Cl)=C\SS.C=C1CSC1N
product: C=C(Cl)[C@H](C[C@@H]1CS[C@H]1N)SS
barrier: 38.0 ± 0.8 kcal/mol
reaction energy: -24.8 ± 0.8 kcal/mol

reactant: C/C(Cl)=C\SS.C=C1CSC1N
product: C[C@H](Cl)[C@@H](CC1=CS[C@H]1N)SS
barrier: 39.6 ± 0.8 kcal/mol
reaction energy: -24.5 ± 0.8 kcal/mol

reactant: C/C=C\F.C=P
product: C=CC(F)CP
barrier: 22.4 ± 0.4 kcal/mol
reaction energy: -24.3 ± 0.4 kcal/mol

reactant: C/C=C\F.C=P
product: C=CC(F)PC
barrier: 23.2 ± 0.4 kcal/mol
reaction energy: -26.2 ± 0.4 kcal/mol

reactant: C/C=C\F.C=P
product: C=PC(F)CC
barrier: 34.5 ± 0.5 kcal/mol
reaction energy: -25.2 ± 0.4 kcal/mol